Easiest reactions found, calculated (gas phase, electronic energies; products apart; ±0.016 eV)

Reactant: C=C/C(Br)=C(/F)Cl
Product: FC1(Cl)CC=C1Br
Reaction energy: +0.12 eV
Barrier: 1.88 eV

Reactant: C=C/C(Br)=C(/F)Cl
Product: C=C(Br)/C=C(\F)Cl
Reaction energy: +0.03 eV
Barrier: 4.74 eV

* * *

Reactant: CC(=O)C(=O)CC(=O)O
Product: C=C(O)C(C)=O.O=C=O
Reaction energy: -0.14 eV
Barrier: 1.33 eV

Reactant: CC(=O)C(=O)CC(=O)O
Product: CC1(O)OC(O)=CC1=O
Reaction energy: +0.39 eV
Barrier: 1.85 eV

Reactant: CC(=O)C(=O)CC(=O)O
Product: CC1(O)OC(=O)CC1=O
Reaction energy: -0.01 eV
Barrier: 1.90 eV

Reactant: CC(=O)C(=O)CC(=O)O
Product: C=C1OC(O)(O)CC1=O
Reaction energy: +0.66 eV
Barrier: 2.38 eV

Reactant: CC(=O)C(=O)CC(=O)O
Product: CC(=O)C(=O)C=C(O)O
Reaction energy: +0.27 eV
Barrier: 2.75 eV

Reactant: CC(=O)C(=O)CC(=O)O
Product: CC(=O)/C(O)=C\C(=O)O
Reaction energy: +0.19 eV
Barrier: 2.84 eV

Reactant: CC(=O)C(=O)CC(=O)O
Product: CC(=O)/C(O)=C/C(=O)O
Reaction energy: +0.05 eV
Barrier: 2.91 eV